Easiest reactions found, calculated (gas phase, electronic energies; reactants and products apart; closed-shell steps only; from a machine-learned potential)

# CCON(C)BCO
* C=NBCO.CCO, activation energy 70 ± 1 kcal/mol, ΔE -8 ± 1 kcal/mol
* CCOB(CO)NC, activation energy 83 ± 1 kcal/mol, ΔE -75 ± 1 kcal/mol

---

# C=C(S)[C@H](C)C[C@@H](C)F
* CC(=S)[C@H](C)C[C@@H](C)F, activation energy 57 ± 1 kcal/mol, ΔE -2 ± 1 kcal/mol
* C=C(S)C(C)/C=C/C.F, activation energy 61 ± 1 kcal/mol, ΔE +16 ± 1 kcal/mol
* C[C@@H](F)C[C@H]1C[C@]1(C)S, activation energy 83 ± 2 kcal/mol, ΔE +8 ± 1 kcal/mol
* C[C@@H]1C[C@@](C)(F)C[C@H]1S, activation energy 102 ± 1 kcal/mol, ΔE -17 ± 1 kcal/mol

---

# C/C=C/C(C)=C(Cl)Cl
* CC1=CC(C)C1(Cl)Cl, activation energy 43 ± 1 kcal/mol, ΔE +5 ± 1 kcal/mol
* C=C/C=C(\C)C(Cl)Cl, activation energy 89 ± 1 kcal/mol, ΔE +3 ± 1 kcal/mol

---

# [SiH3]OC1N=C1S
* O=C/C(S)=N\[SiH3], activation energy 29 ± 1 kcal/mol, ΔE -14 ± 1 kcal/mol
* N#CC(S)O[SiH3], activation energy 44 ± 2 kcal/mol, ΔE -26 ± 1 kcal/mol
* O[SiH3].S=C1C=N1, activation energy 45 ± 1 kcal/mol, ΔE +19 ± 1 kcal/mol
* [C-]#[N+]C(S)O[SiH3], activation energy 48 ± 1 kcal/mol, ΔE -7 ± 1 kcal/mol
* [SiH3]OCN=C=S, activation energy 53 ± 1 kcal/mol, ΔE -33 ± 1 kcal/mol
* [SiH3]OC1NC1=S, activation energy 54 ± 1 kcal/mol, ΔE -1 ± 1 kcal/mol

---

# C/C(S)=C(/O)CF
* C=C(O)C(C)=S.F, activation energy 42 ± 1 kcal/mol, ΔE +2 ± 1 kcal/mol
* CC(=S)C(O)CF, activation energy 67 ± 1 kcal/mol, ΔE -1 ± 1 kcal/mol
* CC(S)/C(O)=C/F, activation energy 74 ± 1 kcal/mol, ΔE +3 ± 1 kcal/mol
* CC(=S)/C(O)=C/F.[H][H], activation energy 76 ± 1 kcal/mol, ΔE +29 ± 1 kcal/mol
* C.OC(=C=S)CF, activation energy 105 ± 1 kcal/mol, ΔE +32 ± 1 kcal/mol

---

# C=CSC(O)S.CC(Br)C=C=N
* C[C@@H](Br)[C@@H](C#N)[C@H](C)S[C@H](O)S, activation energy 19 ± 1 kcal/mol, ΔE -49 ± 1 kcal/mol
* C[C@H](Br)[C@H](C#N)CCS[C@H](O)S, activation energy 23 ± 1 kcal/mol, ΔE -48 ± 1 kcal/mol
* C[C@@H](Br)[C@H](C#N)[C@H](C)S[C@H](O)S, activation energy 24 ± 1 kcal/mol, ΔE -50 ± 1 kcal/mol

---

# C=C1[C@H](OC)C[C@]1(N)C(=O)Br
* C=C1C=CC1(N)C(=O)Br.CO, activation energy 72 ± 1 kcal/mol, ΔE +21 ± 1 kcal/mol
* C=C(C(=N)C(=O)Br)C(C)OC, activation energy 94 ± 1 kcal/mol, ΔE -7 ± 1 kcal/mol

---

# C/N=C/CC=S.[C-]#[N+]C=S
* C/N=C/CC1[C]N=CSS1, activation energy 9 ± 1 kcal/mol, ΔE -10 ± 1 kcal/mol